Computed activation energies (electronic energies, gas phase; relative to separate molecules)

Reactions of C/C=C/C(F)F.C=CO
* CC(CC=O)CC(F)F, Ea = 28.7 ± 0.6 kcal/mol  (addition)
* CCC(CC=O)C(F)F, Ea = 31.4 ± 0.6 kcal/mol  (addition)
* C=C[C@@H](C(F)F)[C@H](C)O, Ea = 36.1 ± 0.6 kcal/mol  (addition)
* CC(C=C(F)F)CCO, Ea = 42.0 ± 0.6 kcal/mol  (addition)
* C[C@H](C=C(F)F)[C@@H](C)O, Ea = 45.4 ± 0.6 kcal/mol  (addition)
* C=COC(C)CC(F)F, Ea = 48.9 ± 0.6 kcal/mol  (addition)

---

Reactions of C#C/C(=C\O)C(Br)CN
* C=C=C(C=O)C(Br)CN, Ea = 39.0 ± 0.7 kcal/mol  ([1,5] hydrogen shift)
* C=C=C(C=[OH+])/C=C\N.[Br-], Ea = 65.2 ± 2.1 kcal/mol  (loss of bromide)

---

Reactions of C[Si](C)(C)/C=C/C=C/S
* C[Si](C)(C)/C=C/C1CS1, Ea = 48.3 ± 2.1 kcal/mol
* C[Si](C)(C)/C=C/CC=S, Ea = 58.1 ± 0.6 kcal/mol  ([1,3] hydrogen shift)
* C[Si](C)(C)C/C=C\C=S, Ea = 61.3 ± 0.6 kcal/mol  ([1,5] hydrogen shift)
* C.C[Si](C)=C=C/C=C/S, Ea = 101.5 ± 0.6 kcal/mol  (loss of methane)

---

Reactions of C=C(C)C(N)=O.CBC
* CB(C)CC(C)C(N)=O, Ea = 4.1 ± 0.7 kcal/mol  (addition)
* CBCC/C(C)=C(/N)O, Ea = 47.8 ± 0.7 kcal/mol  (addition)

---

Reactions of C/C=C/CC.C=CO
* CCCC(C)CC=O, Ea = 29.8 ± 0.3 kcal/mol  (addition)
* CCC(CC)CC=O, Ea = 29.8 ± 0.3 kcal/mol  (addition)
* C/C=C/[C@@H](C)[C@@H](C)O, Ea = 39.0 ± 0.3 kcal/mol  (addition)
* C=C[C@@H](CC)[C@@H](C)O, Ea = 40.5 ± 0.3 kcal/mol  (addition)
* C/C=C\C(C)CCO, Ea = 41.0 ± 0.3 kcal/mol  (addition)
* C=COC(CC)CC, Ea = 48.9 ± 0.3 kcal/mol  (addition)
* C=COC(C)CCC, Ea = 53.0 ± 0.3 kcal/mol  (addition)
* C/C=C/CC.CC=O, Ea = 55.8 ± 0.3 kcal/mol  (hydrogen shift, carried by another molecule)

---

Reactions of C=C(C)c1ccc(F)cc1.c1ccncc1
* CC1=C2C=CC(F)=C[C@@H]2[C@@H]2C=CC=N[C@@H]2C1, Ea = 41.9 ± 1.2 kcal/mol  ([4+2] cycloaddition)